Calculated reactions, lowest barriers found (gas phase, no zero-point energy; products apart, ions in contact; closed-shell steps only)

From C=C=N[C@]1(OCC)C[C@]1(C)O
* C=C/N=C(\CC(C)=O)OCC, barrier 29 ± 1 kcal/mol   reaction energy -39 ± 1 kcal/mol

From CCCN(CO)C(C)=O
* C=O.CCC/N=C(\C)O, barrier 30 ± 1 kcal/mol   reaction energy 32 ± 1 kcal/mol
* CCCN1COC1(C)O, barrier 66 ± 1 kcal/mol   reaction energy 27 ± 1 kcal/mol
* C/C(O)=N/CO.C=CC, barrier 72 ± 1 kcal/mol   reaction energy 32 ± 1 kcal/mol
* C=C.CC(=O)N(C)CO, barrier 87 ± 2 kcal/mol   reaction energy 28 ± 1 kcal/mol
* C.C=O.CCCN=C=O, barrier 89 ± 1 kcal/mol   reaction energy 34 ± 1 kcal/mol
* C=CC.CC(=O)NCO, barrier 89 ± 1 kcal/mol   reaction energy 19 ± 1 kcal/mol
* CC/C=N\CO.CC=O, barrier 90 ± 1 kcal/mol   reaction energy 41 ± 1 kcal/mol

From CC[C@H](Cl)CSN[Si@@H](C)CC
* CCC(Cl)C=S.CC[SiH](C)N, barrier 57 ± 1 kcal/mol   reaction energy 14 ± 1 kcal/mol
* C/C=C/CSN[SiH](C)CC.Cl, barrier 57 ± 1 kcal/mol   reaction energy 17 ± 1 kcal/mol
* CC[C@H](Cl)CS[Si@H](CC)NC, barrier 78 ± 1 kcal/mol   reaction energy -15 ± 1 kcal/mol
* C.C/C=[SiH]/NSCC(Cl)CC, barrier 94 ± 1 kcal/mol   reaction energy 52 ± 1 kcal/mol
* C=[SiH]NSCC(Cl)CC.CC, barrier 96 ± 1 kcal/mol   reaction energy 52 ± 1 kcal/mol
* CCC(Cl)CSN[Si](C)(C)C, barrier 109 ± 2 kcal/mol   reaction energy -15 ± 1 kcal/mol

From OCCC/[O+]=C(\O)CC1CCC1
* C=O.CC/[O+]=C(\O)CC1CCC1, barrier 107 ± 1 kcal/mol   reaction energy 19 ± 1 kcal/mol

From C/C(=C(/S)C(O)O)C(O)S
* C/C(=C\O)C(=S)C(O)O.S, barrier 27 ± 1 kcal/mol   reaction energy 9 ± 1 kcal/mol
* C/C(=C/S)C(=S)C(O)O.O, barrier 31 ± 1 kcal/mol   reaction energy 7 ± 1 kcal/mol
* C/C(=C/O)C(=S)C(O)O.S, barrier 34 ± 1 kcal/mol   reaction energy 14 ± 1 kcal/mol
* C/C(C=S)=C(/S)C(O)O.O, barrier 41 ± 1 kcal/mol   reaction energy 9 ± 1 kcal/mol
* C/C(C=O)=C(/S)C(O)O.S, barrier 42 ± 1 kcal/mol   reaction energy 11 ± 1 kcal/mol
* C[C@H](C(=S)C(O)O)[C@@H](O)S, barrier 45 ± 1 kcal/mol   reaction energy -3 ± 1 kcal/mol
* C/C(=C(/S)C=O)C(O)S.O, barrier 50 ± 1 kcal/mol   reaction energy 6 ± 1 kcal/mol
* C[C@]1([C@H](S)C(O)O)S[C@H]1O, barrier 53 ± 1 kcal/mol   reaction energy -5 ± 1 kcal/mol

From BrC12CCCC1=C=CCO2
* C=CC#CCCCC(=O)Br, barrier 20 ± 1 kcal/mol   reaction energy -17 ± 1 kcal/mol
* C#CC1=C(Br)CCC1.C=O, barrier 36 ± 1 kcal/mol   reaction energy 7 ± 1 kcal/mol
* Br.C1=CCOC2=CCCC=12, barrier 38 ± 1 kcal/mol   reaction energy 22 ± 1 kcal/mol